Computed reactions, easiest found (gas phase, electronic energies; products apart; ±0.03 eV)

Start: CC(=O)OCOC(=O)CS(C)(=O)=O
* C=O.CC(=O)OC(=O)CS(C)(=O)=O, ΔE +1.10 eV, activation energy 1.95 eV  (loss of formaldehyde)
* CC(=O)OCOC(=O)C=S(C)(=O)O, ΔE +1.44 eV, activation energy 2.40 eV  ([1,3] hydrogen shift)
* C=S(=O)(O)CC(=O)OCOC(C)=O, ΔE +2.09 eV, activation energy 2.84 eV  ([1,3] hydrogen shift)
* C=S(C)(=O)OC(=O)OCOC(C)=O, ΔE +1.97 eV, activation energy 2.96 eV  ([1,3] shift of a group)
* CC(=O)OCO.CS(=O)(=O)C=C=O, ΔE +1.39 eV, activation energy 3.24 eV
* C=C(O)OCOC(=O)CS(C)(=O)=O, ΔE +1.17 eV, activation energy 3.43 eV  ([1,3] hydrogen shift)

Start: COC1(O)C=CNCO1
* CO.O=C1C=CNCO1, ΔE +0.03 eV, activation energy 1.63 eV  (loss of methanol)
* COC(=O)/C=C\NCO, ΔE -0.72 eV, activation energy 1.68 eV
* C=O.CO/C(O)=C\C=N, ΔE +1.40 eV, activation energy 1.79 eV  (retro-[4+2] cycloaddition)
* CO.OC1=CC=NCO1, ΔE +0.64 eV, activation energy 2.05 eV  (loss of methanol)
* C=O.OC1=CCNCO1, ΔE +0.84 eV, activation energy 2.38 eV  (loss of formaldehyde)
* COC1=CC=NCO1.O, ΔE +0.50 eV, activation energy 2.44 eV  (loss of water)
* C=N/C=C\C(O)(O)OC, ΔE +0.40 eV, activation energy 2.46 eV